Loss of formaldehyde, calculated barrier (gas phase, no zero-point energy; closed-shell steps only; from a machine-learned potential)

barrier in kcal/mol
C[Si](Br)(C=O)C1=CCS1>>C/[Si](Br)=C1/C=CS1.C=O  73.0 ± 0.7
CC(O)C(=C=O)CCO>>C=O.CC(=C=O)C(C)O  96.1 ± 0.4
C[C@H]1C[C@@](C)(N)[C@@H]1CO>>C=O.C[C@@H]1C[C@](C)(N)C1  91.2 ± 0.6
CC1=NCC(C=O)(NS)S1>>C=O.Cc1ncc(NS)s1  68.9 ± 0.7
CSC[Si](C)(O)OCCO>>C=O.CO[Si](C)(O)CSC  89.4 ± 0.8
O=C(O)C(=O)CCO>>C=C(O)C(=O)O.C=O  43.4 ± 0.3